Loss of ethanol, calculated (electronic energies, gas phase; products apart; closed-shell steps only; machine-learned potential, ±0.4 kcal/mol)

barrier, reaction energy in kcal/mol
CCO[C@@](C)(O)[C@H](O)CC → CC/C(O)=C(\C)O.CCO: 68.3, 22.6
CCO[C@@](C)(O)[C@H](O)CC → C=C(O)C(O)CC.CCO: 64.8, 25.1
CCO/C(C)=C\S → C=C=CS.CCO: 80.4, 34.1
C/C=C\CNOCC → C/C=C\C=N.CCO: 58.4, -24.1
CCO[C@@](C)(O)[C@H](O)CC → CCC(O)C(C)=O.CCO: 47.9, 12.2